Calculated reaction path (gas phase, electronic energies; from a machine-learned potential, ±0.6 kcal/mol)

C=C(COC)NOC → C=O.COCC(C)=N (loss of formaldehyde)

Reactant (Å):
C 1.148 -1.853 0.640
C 0.427 -0.873 0.102
C 1.009 0.413 -0.397
O 0.569 0.602 -1.728
C 0.883 1.893 -2.197
N -0.995 -1.033 -0.004
O -1.595 0.051 0.749
C -2.004 -0.482 1.993
H 2.224 -1.777 0.710
H 0.663 -2.745 1.007
H 2.102 0.381 -0.351
H 0.655 1.243 0.226
H 0.511 1.968 -3.214
H 1.964 2.062 -2.197
H 0.408 2.659 -1.578
H -1.257 -0.785 -0.954
H -1.149 -0.866 2.555
H -2.730 -1.281 1.851
H -2.453 0.344 2.539

Transition state (Å), 27 kcal/mol above it:
C 0.682 -1.659 1.028
C 0.274 -0.980 -0.107
C 0.910 0.334 -0.480
O 0.502 0.680 -1.778
C 0.880 1.997 -2.112
N -0.891 -1.362 -0.608
O -2.063 -0.336 0.612
C -1.691 -0.535 1.862
H 1.561 -1.360 1.582
H 0.269 -2.640 1.213
H 2.002 0.265 -0.420
H 0.576 1.099 0.236
H 0.527 2.185 -3.122
H 1.967 2.114 -2.082
H 0.426 2.717 -1.427
H -1.169 -0.726 -1.353
H -0.577 -0.978 1.867
H -2.271 -1.285 2.413
H -1.530 0.391 2.427

Product (Å), at -37 kcal/mol:
C 1.318 -1.397 1.538
C 0.545 -1.135 0.284
C 0.871 0.157 -0.419
O 0.043 0.315 -1.539
C 0.057 1.647 -2.012
N -0.351 -1.948 -0.111
O -1.571 1.305 1.193
C -2.182 0.271 1.067
H 2.388 -1.441 1.331
H 0.999 -2.337 1.976
H 1.930 0.162 -0.709
H 0.719 0.978 0.291
H -0.589 1.686 -2.883
H 1.068 1.950 -2.301
H -0.319 2.327 -1.244
H -0.759 -1.587 -0.975
H 1.160 -0.588 2.254
H -2.704 0.021 0.132
H -2.241 -0.467 1.876

Changing bonds at start, saddle and product (Å; atoms numbered as listed): N6–O7 1.45, 1.98, 3.71; C8–H17 1.09, 1.20, 3.65; C1–H17 3.15, 1.66, 1.09